Easiest reactions found, calculated (electronic energies, gas phase; reactants and products apart; closed-shell steps only; from a machine-learned potential)

Start: CS[C@@H]1CC[C@@H](NN)N1

| product | barrier (kcal/mol) | reaction energy (kcal/mol) |
|---|---|---|
| CS.NNC1CCC=N1 | 49.4 ± 0.7 | 15.7 ± 0.6 |
| CSC1CCC=N1.NN | 53.5 ± 0.6 | 16.2 ± 0.6 |
| CS[C@@H]1CC[C@@H]([N-]N)[NH2+]1 | 58.9 ± 0.6 | 56.1 ± 0.6 |

---

Start: C=CC(=O)[SiH](C)ON

| product | barrier (kcal/mol) | reaction energy (kcal/mol) |
|---|---|---|
| C=CC(=O)O[SiH](C)N | 40.3 ± 2.1 | -82.8 ± 0.6 |
| C/C=C1/O[Si]1(C)ON | 49.8 ± 0.6 | -5.1 ± 0.6 |
| C=CC(=O)[Si](C)(N)O | 50.5 ± 0.6 | -76.2 ± 0.6 |
| C=CC(=O)[SiH](N)OC | 56.8 ± 2.1 | -46.6 ± 0.6 |
| C=C/C(O)=[Si](/C)ON | 65.2 ± 0.6 | 28.1 ± 0.6 |
| C=C=C(O)[SiH](C)ON | 70.1 ± 0.6 | 16.8 ± 0.6 |

---

Start: CCNC(F)=S.C[C@@H]1NN[C@@H]1O

| product | barrier (kcal/mol) | reaction energy (kcal/mol) |
|---|---|---|
| CCNC(F)([S-])[NH+]1NC(O)C1C | 8.1 ± 0.8 | -2.7 ± 0.9 |

---

Start: C=C.[OH+]=[Si-]Cl

| product | barrier (kcal/mol) | reaction energy (kcal/mol) |
|---|---|---|
| C=C[Si-]=[OH+].Cl | 43.5 ± 0.4 | 36.1 ± 0.4 |
| [CH2-]/C=[Si](/[OH2+])Cl | 44.5 ± 0.4 | 22.6 ± 0.3 |
| CC/[O+]=[Si-]\Cl | 50.9 ± 0.4 | -16.7 ± 0.3 |
| C=C/[O+]=[Si-]\Cl.[H][H] | 104.1 ± 0.4 | 20.2 ± 0.3 |